Isomers, calculated energies in eV (gas phase, electronic energies; best shapes found)

ClC1=CCSC1 < ClC1C=CCS1 < ClCC1=CCS1 < C=CC1(Cl)CS1 < C=CC(Cl)C=S
0.00, 0.01 ± 0.02, 0.76 ± 0.02, 0.83 ± 0.02, 0.89 ± 0.02

---

C[C@]1(CO)CO[C@@H](O)C1 < CO[C@H]1C[C@@H](CO)CO1 < C=C(CO)CC(O)OC
0.00, 0.59 ± 0.02, 0.95 ± 0.02

---

CC#C/N=C/C(C)OC < C=C=C=NCC(C)OC < C=C[C]/N=C\C(C)OC
0.00, 0.41 ± 0.03, 0.63 ± 0.03

---

CPN(C=C=O)/N=C\Cl < C/P=[N+](\C=C\[O-])/N=C\Cl < CPN(C=C=O)N[C]Cl < CP1[OH+][C-]=CN1/N=C\Cl
0.00, 0.17 ± 0.03, 1.34 ± 0.03, 1.73 ± 0.03

---

CC1=NO[C@](C)(F)[C@@H]2CN12 < C=C(F)C1CN1/C(C)=N\O < C/C(F)=C/C/N=C(/C)N=O < C[C@]12C[C@@H]3N1N2O[C@]3(C)F < C=C(F)[C@@H]1CN1[C@H](C)N=O
0.00, 0.79 ± 0.03, 0.91 ± 0.09, 1.15 ± 0.03, 1.68 ± 0.03

---

CN1OC(O)(Br)O/C1=N/Cl < CN(O)/C(=N\Cl)OC(=O)Br < CN(O)/C(Cl)=N\OC(=O)Br
0.00, 0.08 ± 0.03, 0.51 ± 0.03